Lowest calculated barriers found (electronic energies, gas phase; relative to separate molecules; products apart, ions in contact; closed-shell steps only; machine-learned potential)

Start: O=C(Cl)/C(Cl)=N/CS
* O=C(Cl)/C(Cl)=[NH+]/C[S-], barrier 37.9 ± 0.6 kcal/mol   reaction energy 28.4 ± 0.6 kcal/mol  ([1,3] hydrogen shift)
* SCN=C(Cl)Cl.[C-]#[O+], barrier 60.1 ± 0.6 kcal/mol   reaction energy 9.6 ± 0.6 kcal/mol  (loss of carbon monoxide)
* Cl.O=C=C(Cl)/N=C\S, barrier 68.9 ± 0.6 kcal/mol   reaction energy 31.3 ± 0.6 kcal/mol  (loss of hydrogen chloride)


Start: C=C=C1COS1.CN(C=O)NS
* C=CC1(N(S)N(C)C=O)COS1, barrier 40.9 ± 0.8 kcal/mol   reaction energy -33.7 ± 0.8 kcal/mol  (addition)


Start: CO/C=C\CCOC
* C=CCCOC.C=O, barrier 81.4 ± 2.0 kcal/mol   reaction energy 12.4 ± 0.3 kcal/mol  (loss of formaldehyde)


Start: C/C(N)=C(\N)O
* C/C(N)=C(\[NH3+])[O-], barrier 42.5 ± 0.4 kcal/mol   reaction energy 29.4 ± 0.4 kcal/mol  ([1,3] hydrogen shift)
* CC(N)C(=N)O, barrier 67.0 ± 0.4 kcal/mol   reaction energy -9.4 ± 0.4 kcal/mol  ([1,3] hydrogen shift)
* CC(N)=C=N.O, barrier 68.2 ± 0.4 kcal/mol   reaction energy 29.7 ± 0.4 kcal/mol  (loss of water)


Start: CCN[C@](O)(Cl)[C@H](C)Br
* CC/[NH+]=C(\O)C(C)Br.[Cl-], barrier 11.8 ± 0.6 kcal/mol   reaction energy -3.1 ± 0.6 kcal/mol  (dissociation)
* CCNC(=O)C(C)Br.Cl, barrier 12.7 ± 0.6 kcal/mol   reaction energy -6.8 ± 0.6 kcal/mol  (loss of hydrogen chloride)
* CC/N=C(\O)C(C)Br.Cl, barrier 18.1 ± 0.6 kcal/mol   reaction energy 10.3 ± 0.6 kcal/mol  (loss of hydrogen chloride)
* CC(Br)C(=O)Cl.CCN, barrier 35.7 ± 0.6 kcal/mol   reaction energy 11.8 ± 0.6 kcal/mol
* Br.C=CC(O)(Cl)NCC, barrier 57.1 ± 0.6 kcal/mol   reaction energy 23.3 ± 0.7 kcal/mol  (loss of hydrogen bromide)
* CCN/C(Cl)=C(/C)Br.O, barrier 62.5 ± 0.7 kcal/mol   reaction energy 19.4 ± 0.7 kcal/mol  (loss of water)
* CCN[C@](C)(O)[C@@H](Cl)Br, barrier 75.2 ± 0.6 kcal/mol   reaction energy 7.3 ± 0.6 kcal/mol
* CCBr.CCNC(=O)Cl, barrier 75.8 ± 0.7 kcal/mol   reaction energy -3.3 ± 0.6 kcal/mol


Start: F[C@H]1C[C@H]1Br
* C=CC(F)Br, barrier 48.0 ± 2.0 kcal/mol   reaction energy -11.7 ± 0.3 kcal/mol
* FC/C=C\Br, barrier 64.0 ± 2.0 kcal/mol   reaction energy -9.9 ± 0.3 kcal/mol
* C/C(F)=C/Br, barrier 67.8 ± 0.4 kcal/mol   reaction energy -14.7 ± 0.3 kcal/mol
* C=C(F)CBr, barrier 69.1 ± 0.4 kcal/mol   reaction energy -14.5 ± 0.3 kcal/mol
* Br.FC1C=C1, barrier 76.9 ± 0.4 kcal/mol   reaction energy 33.7 ± 0.4 kcal/mol  (loss of hydrogen bromide)
* BrC1C=C1.F, barrier 77.9 ± 0.4 kcal/mol   reaction energy 28.8 ± 0.4 kcal/mol  (loss of hydrogen fluoride)
* FC1(Br)CC1, barrier 113.6 ± 0.4 kcal/mol   reaction energy -2.4 ± 0.3 kcal/mol